Computed reactions and their energies (gas phase, no zero-point energy; relative to separate molecules; products apart, ions in contact; closed-shell steps only)

S=C=C(Cl)C1C=C1
- S=C1C=CC=C1Cl: ΔE -247 ± 2 kJ/mol  ([1,3] shift of a group)
- S=C1[C@H]2[C@@H]3[C@H]2[C@]13Cl: ΔE 0 ± 2 kJ/mol
- ClC#CSC1C=C1: ΔE 76 ± 2 kJ/mol  ([3,3] sigmatropic shift)
- S=C=C=C/C=C/Cl: ΔE -131 ± 2 kJ/mol

CN[C@@H](CN)[C@H](C)S
- CC(S)/C=C\N.CN: ΔE 58 ± 2 kJ/mol  (loss of methylamine)
- CN[C-](C[NH3+])C(C)S: ΔE 273 ± 2 kJ/mol  ([1,3] hydrogen shift)
- CC(S)/C=C/N.CN: ΔE 67 ± 2 kJ/mol  (loss of methylamine)
- C=CC(CN)NC.S: ΔE 97 ± 2 kJ/mol  (loss of hydrogen sulfide)
- C/C=C(\CN)NC.S: ΔE 71 ± 2 kJ/mol  (loss of hydrogen sulfide)
- CC=S.CNCCN: ΔE 101 ± 2 kJ/mol
- C/N=C/CN.CCS: ΔE 73 ± 2 kJ/mol
- C=N.CNCC(C)S: ΔE 97 ± 2 kJ/mol
- C/N=C\CN.CCS: ΔE 93 ± 2 kJ/mol

C[C@@H]1OC(=O)[C@]2(C)N1[C@]2(C)Cl
- CC1=N[C@H](C)OC(=O)[C@@]1(C)Cl: ΔE -52 ± 3 kJ/mol
- C/C=N/[C@](C)(Cl)[C@]1(C)OC1=O: ΔE 82 ± 3 kJ/mol
- C=C1N2[C@H](C)OC(=O)[C@@]12C.Cl: ΔE 117 ± 3 kJ/mol  (loss of hydrogen chloride)
- C=C(Cl)[C@@]1(C)N[C@H](C)OC1=O: ΔE -24 ± 3 kJ/mol
- C=C1C(=O)O[C@@H](C)N[C@]1(C)Cl: ΔE -29 ± 3 kJ/mol

CN1CC1CC(=S)OCN
- C=NC(C)CC(=S)OCN: ΔE -70 ± 3 kJ/mol

CN(O)/C(N)=C\N
- C/N=C(\N)C=N.O: ΔE -161 ± 2 kJ/mol  (loss of water)
- CN(O)C(=N)CN: ΔE -29 ± 2 kJ/mol  ([1,3] hydrogen shift)

C/C=N/C(C)(C)CF
- C=CNC(C)(C)CF: ΔE 21 ± 2 kJ/mol  ([1,3] hydrogen shift)
- C/C=N/CC(C)(C)F: ΔE -21 ± 2 kJ/mol
- C=C(C)/N=C/C.CF: ΔE 101 ± 2 kJ/mol  (loss of fluoromethane)

c1ccc(CC2[NH2+]CCO2)cc1
- NC/C=[O+]/CCc1ccccc1: ΔE 117 ± 4 kJ/mol
- [H][H].c1ccc(CC2=[NH+]CCO2)cc1: ΔE 56 ± 4 kJ/mol  (loss of hydrogen)
- c1ccc(C[C-]2[NH2+]CC[OH+]2)cc1: ΔE 300 ± 4 kJ/mol  ([1,2] hydrogen shift)

C[C@@]1(Cl)C[C@H]1O
- C=C(C)C(O)Cl: ΔE -47 ± 2 kJ/mol
- C=C1CC1O.Cl: ΔE 132 ± 2 kJ/mol  (loss of hydrogen chloride)
- CC(C)(Cl)C=O: ΔE -86 ± 2 kJ/mol
- CC1(Cl)C=C1.O: ΔE 138 ± 2 kJ/mol  (loss of water)

C=C=NC1C=C1.FCC1=NC1Br
- C=C=N[C@@H]1C[C@H]1[C@]1(CF)N=C1Br: ΔE -212 ± 4 kJ/mol  (addition)
- C=C=N[C@@H]1C[C@@H]1N1/C(=C/F)[C@H]1Br: ΔE -147 ± 4 kJ/mol  (addition)

CCCC1CC(=O)CP1C
- C=PC(CCC)CC(=C)O: ΔE 156 ± 3 kJ/mol
- CCCC1C=C(O)CP1C: ΔE 39 ± 3 kJ/mol  ([1,3] hydrogen shift)
- CCCC(C=C=O)P(C)C: ΔE 97 ± 3 kJ/mol
- CCCC(C)P(C)C=C=O: ΔE 76 ± 3 kJ/mol
- CCC[C@@]12C[C@]1(O)CP2C: ΔE 152 ± 3 kJ/mol

CC1(S)C(=O)C1(O)O
- C/C(S)=C(/O)C(=O)O: ΔE -220 ± 2 kJ/mol
- C/C(S)=C(\O)C(=O)O: ΔE -212 ± 2 kJ/mol
- CC(=S)C(O)=C(O)O: ΔE -173 ± 2 kJ/mol

CC(S)CC=S.CN1OC1CF
- CC(S)CC([S-])[N+]1(C)OC1CF: ΔE 17 ± 4 kJ/mol  (addition)
- C[C@@H](S)C[C@H](S)N(C)O/C=C/F: ΔE -79 ± 4 kJ/mol